Isomers by computed energy, kcal/mol (gas phase, electronic energies; best shapes found)

isomer,energy
CN[SiH2]C(C)=N,0.0
C=C(N)[SiH2]NC,0.2 ± 0.4
[CH-]=C([NH3+])[SiH2]NC,64.9 ± 0.4

isomer,energy
CC(=O)CSCc1cccs1,0.0
CC1=CSCC2(CC=CS2)O1,15.2 ± 0.8
CC(=O)[C@H]1SC[C@]12C=CCS2,18.1 ± 0.8
CC(=O)CSCC=C=CC=S,47.7 ± 0.8

isomer,energy
N=C1C[C@H]2[C@@H]1[C@@]2(F)Br,0.0
C=CC(F)(Br)C#CN,7.6 ± 0.6
C=C(N)C1=CC1(F)Br,9.2 ± 0.6
N[C@]12C[C@H]1/C2=C(\F)Br,26.7 ± 0.6
NC1=C2[C@H](C1)[C@]2(F)Br,36.4 ± 0.6

isomer,energy
CC(C)C1C=C1c1cccs1,0.0
CC(C)=CC=C=C1CC=CS1,0.2 ± 0.8
CC(C)C1=CC/1=C1/CC=CS1,25.5 ± 0.8

isomer,energy
N#CC(=S)C1CO1,0.0
C1=C=NSCOC=1,38.5 ± 2.1
C1=C=NSOCC=1,48.9 ± 2.1
SN=C=C=C1CO1,50.8 ± 2.1
S=NC#CC1CO1,58.8 ± 2.1

isomer,energy
C=C/C(C)=C(\C)C(C)C,0.0
C=C/C(C)=C(/C)C(C)C,0.0
CC#CCC(C)C(C)C,11.3 ± 0.4
C/C=C1\CC1(C)C(C)C,15.5 ± 0.4
C=C1[C@H](C)[C@]1(C)C(C)C,17.6 ± 0.4

isomer,energy
C=C=C(NC=O)SC=C,0.0
O=CNC#CCCC=S,0.0
C=C=C(/N=C/O)SC=C,8.0 ± 0.6
C=C=C1N=CO[S+]1[CH-]C,29.5 ± 0.6

isomer,energy
CCSSC,0.0
CCSCS,7.5 ± 0.3
CSCSC,7.5 ± 0.3
C[S+](C)C[S-],42.9 ± 0.4
[CH2-][S+](C)SC,46.5 ± 0.4

isomer,energy
CN1CC[C@H](Cl)[C@H]1Br,0.0
C/N=C/C(CCl)CBr,13.6 ± 0.6
CN1C[C@H](CCl)[C@H]1Br,22.0 ± 0.6

isomer,energy
CCC(=O)CP,0.0
CC(C=O)CP,7.3 ± 0.4
C[C@@H](O)[C@H]1CP1,11.0 ± 0.4
C=CC(C)OP,11.7 ± 0.4
CC(O)/C=C/P,16.1 ± 0.4
C=CC(O)CP,18.4 ± 0.4
C[C@H]1O[C@@H]1CP,24.9 ± 0.4